Calculated relative energies of isomers, kcal/mol (gas phase, no zero-point energy; best shapes found; machine-learned potential)

isomer,energy
C=CCCC(=O)C(F)F,0.0
C=C/C=C/C(O)C(F)F,6.3 ± 0.6
C=CC[C@@H]1O[C@H]1C(F)F,20.6 ± 0.6

isomer,energy
C[C@H](C(=O)C(=O)F)[Si@@H](C)O,0.0
C[Si@@H](O)[C@@H]1C[C@](O)(F)C1=O,16.4 ± 0.7
C/[Si](O)=C/CC(O)(F)C=O,35.4 ± 0.7

isomer,energy
CCC(=O)OC,0.0
COCC(C)=O,22.6 ± 0.2
C=CC(O)OC,31.3 ± 0.2
CO[C@@H]1O[C@@H]1C,41.4 ± 0.2

isomer,energy
N=C(CS)C(=O)O,0.0
O=C/C(CS)=N/O,45.5 ± 0.5
O=C1ONC1CS,45.7 ± 0.5
O=C=C(CS)NO,67.2 ± 0.5
[O+]#CC(C[S-])NO,99.9 ± 2.1